[R]c1ccc[nH]1 with acetic acid (addition): calculated barriers against R (gas phase, electronic energies; relative to separate molecules; lowest routes found; ±0.8 kcal/mol)

R = dimethylamino: CC(=O)O.CN(C)c1ccc[nH]1 → CC(=O)OC1CC=C(N(C)C)N1

R,barrier / kcal/mol,reaction energy / kcal/mol
H,33.7,5.6
acetyl,36.8,8.8
dimethylphosphino,33.5,6.0
allyl,33.9,3.7
amino,31.2,0.7
fluoromethyl,33.6,4.4
methyl,32.2,3.0
trifluoromethoxy,35.4,2.4
bromo,34.9,3.4
dimethylamino,30.0,0.3